Computed reactions and their energies (electronic energies, gas phase; ±0.7 kcal/mol)

Reactant: C[C@@]1(C(=O)C=S)C[C@@H]2C[C@@H]21
Product: C=CC/C=C(/C)C(=O)C=S
Reaction energy: -8.8 kcal/mol

Reactant: C[C@@]1(C(=O)C=S)C[C@@H]2C[C@@H]21
Product: C=C1CC(C)(C(=O)C=S)C1
Reaction energy: -7.2 kcal/mol

Reactant: C[C@@]1(C(=O)C=S)C[C@@H]2C[C@@H]21
Product: C[C@H]1C=C[C@@]1(C)C(=O)C=S
Reaction energy: -2.5 kcal/mol